Isomers, calculated energies in kcal/mol (gas phase, no zero-point energy; best shapes found; machine-learned potential)

| isomer | energy |
|---|---|
| CC1=CCCC(/C=C\N)=N1 | 0.0 |
| CC1=N/C(=C\C=N)CCC1 | 4.5 ± 0.7 |
| CC1=NC(=C=CN)CCC1 | 26.5 ± 0.7 |
| CC1CCCC2=C(C=N)N21 | 65.6 ± 0.7 |

| isomer | energy |
|---|---|
| C/[O+]=C(\O)CC(F)(F)F | 0.0 |
| COC(F)(F)CC(=[OH+])F | 15.3 ± 0.6 |
| CO/C([OH2+])=C/C(F)(F)F | 44.1 ± 0.6 |

| isomer | energy |
|---|---|
| [C-]#[N+]/C=[SiH]\C | 0.0 |
| C[Si@H]1C2=N[C@H]21 | 27.2 ± 0.3 |
| [CH]N=C=[SiH]C | 32.9 ± 0.3 |

| isomer | energy |
|---|---|
| CCC(C)(S)C(=O)O | 0.0 |
| CCC1(C)SC1(O)O | 22.5 ± 0.6 |
| C=C(CC)C(O)(O)S | 28.3 ± 0.6 |
| C/C=C(/C)C(O)(O)S | 28.7 ± 0.6 |